Calculated reaction energies (gas phase, no zero-point energy; products apart; ±3 kJ/mol)

reactant: CN(C)CC(=O)O/N=C/CCO
product: CN(C)CC(=O)O.N#CCCO
reaction energy: -147 kJ/mol

reactant: CN(C)CC(=O)O/N=C/CCO
product: C/C=N/OC(=O)CN(C)C.C=O
reaction energy: 82 kJ/mol

reactant: C=NOC(=O)CS(C)=O
product: C#N.CS(=O)CC(=O)O
reaction energy: -147 kJ/mol

reactant: C=NOC(=O)CS(C)=O
product: C=NO/C([O-])=C\[S+](C)O
reaction energy: 81 kJ/mol

reactant: C=NOC(=O)CS(C)=O
product: C=[NH+][O-].CS(=O)C=C=O
reaction energy: 180 kJ/mol

reactant: C=NOC(=O)CS(C)=O
product: C=NOC(=C)O.C=S=O
reaction energy: 146 kJ/mol

reactant: C=NOC(=O)CS(C)=O
product: C=NOC(=O)C[S+]([CH2-])O
reaction energy: 123 kJ/mol

reactant: C=NOC(=O)CS(C)=O
product: [CH2-][S+]1CC(=O)ONCO1
reaction energy: 119 kJ/mol